Computed reactions and their energies (gas phase, no zero-point energy; products apart, ions in contact; closed-shell steps only; ±0.5 kcal/mol)

**O=C1C=C=NCO1**

| product | reaction energy (kcal/mol) |
|---|---|
| C=O.N#CC=C=O | -11.6 |
| C#CN=C.O=C=O | -18.6 |
| OC1=C=C=NCO1 | 32.9 |

**N/C=C(/Cl)C(O)=S**

| product | reaction energy (kcal/mol) |
|---|---|
| N=C/C(Cl)=C(/O)S | 13.2 |
| N/C=C(/Cl)C(=O)S | -3.6 |
| N=CC(Cl)=C=S.O | 38.1 |
| N=CC(Cl)C(=O)S | 7.9 |

**C=CC1=CCCNC1(C)Cl**

| product | reaction energy (kcal/mol) |
|---|---|
| C=CC1=CCC[NH+]=C1C.[Cl-] | 2.6 |
| C=CC(C=C)=C(C)Cl.C=N | 43.2 |
| C/C=C1\C=CCNC1(C)Cl | -2.8 |
| C=C[C@]12CCCN[C@@]1(Cl)C2 | 19.1 |

**N#CC/C=C(/N)F**

| product | reaction energy (kcal/mol) |
|---|---|
| F.N#CCC=C=N | 21.5 |
| C=CC(=N)F.[C-]#[NH+] | 34.0 |
| N#CCCC(=N)F | -10.1 |
| N/C(F)=C/C1C=N1 | 42.7 |
| N#C/C=C\C(=N)F.[H][H] | 28.1 |

**CCPC(C)=C=N**

| product | reaction energy (kcal/mol) |
|---|---|
| CC/P=C(/C)C=N | -5.9 |
| C=C.CC(=P)C=N | 25.3 |
| CC.CC(=P)C#N | 1.0 |
| CCPC(C)C#N | -22.6 |
| CCP1=C(C)C=1N | 5.8 |
| C.C=PC(C)=C=N | 19.5 |

**NC/C=C/C/C=C(\O)CN**

| product | reaction energy (kcal/mol) |
|---|---|
| NCC[C@H]1C[C@H]1C(=O)CN | -5.4 |
| NC/C(O)=C/C/C=[C-]/C[NH3+] | 68.6 |
| CN.NC/C=C/CC=C=O | 23.1 |